[1,3] hydrogen shift, calculated (gas phase, no zero-point energy; closed-shell steps only; from a machine-learned potential, ±2 kJ/mol)

barrier, reaction energy in kJ/mol
CCC(=O)C(=O)N=C(C)C | C/C=C(\O)C(=O)N=C(C)C | 314 | 4
CCN=C=CO | CC/N=C\C=O | 242 | -74
CC(Br)(ON)C(O)=S | CC(Br)(ON)C(=O)S | 127 | -12
CC#CC1CC(=O)OC1=O | CC#CC1C=C(O)OC1=O | 336 | 95
O=C1CC(CCO)C(=O)O1 | O=C1OC(O)=CC1CCO | 344 | 101
CC1=CN(NC=N)C(=O)C1 | CC1=CN(/N=C/N)C(=O)C1 | 184 | -24
COC(=O)C1CC(=O)OC1=O | COC(=O)C1=C(O)OC(=O)C1 | 312 | 30
NC(=O)C1CC(=O)OC1=O | N=C(O)C1CC(=O)OC1=O | 207 | 64
CC(C)=N/C(F)=C/N | C=C(C)N/C(F)=C/N | 280 | 26
CCC(=C=NC)CN=N | CCC(=C=NC)/C=N/N | 260 | -43
O=C(O)CC1CC(=O)OC1=O | O=C(O)CC1=C(O)OC(=O)C1 | 345 | 75
NN=C1CCCC1 | NNC1=CCCC1 | 309 | 36
C/N=C1/NOCC1=O | CNC1=NOCC1=O | 198 | -73
C#CC1CC(=O)OC1=O | C#CC1C=C(O)OC1=O | 336 | 90
CCC(C)CC=S | CCC(C)/C=C/S | 248 | 1